Computed reactions and their energies (electronic energies, gas phase; reactants and products apart; closed-shell steps only; machine-learned potential, ±0.8 kcal/mol)

Start: CNCC(O)C(C)C

| product | reaction energy (kcal/mol) |
|---|---|
| CN/C=C\C(C)C.O | +12 |
| CNCC=C(C)C.O | +15 |
| COC(CN)C(C)C | +8 |
| CCC.CNCC=O | +18 |
| CC(C)C=O.CNC | +17 |

Start: C#CC(Cl)CC.O=C1N=CC1F

| product | reaction energy (kcal/mol) |
|---|---|
| CCC(Cl)=C=C[C@H]1NC(=O)[C@H]1F | -41 |
| CCC(Cl)=C=C[C@]1(O)N=C[C@H]1F | -16 |
| C=C(C(Cl)CC)N1C=C(F)C1=O | -32 |
| CC[C@H](Cl)C1=CN=C[C@H](F)C1=O | -64 |
| CC[C@H](Cl)C1=C[C@H](F)C(=O)N=C1 | -68 |
| CC[C@H](Cl)C#C[C@@H]1N=C(O)[C@H]1F | -24 |

Start: C=C=CO/C(C)=C(\CO)SC

| product | reaction energy (kcal/mol) |
|---|---|
| C=C=C(CO)SC.C=CC=O | +5 |
| C.C=C=COC(=C)C(=S)CO | +15 |